Easiest reactions found, calculated (gas phase, electronic energies; products apart; closed-shell steps only; machine-learned potential)

# C[C@@]1(CF)CS[C@H](Cl)C1=O
  CC1(CF)C[S+]2[C-](Cl)C21O   reaction energy 2.76 ± 0.03 eV, Ea = 3.27 ± 0.03 eV
  CC1(CF)CSC(Cl)=C1O   reaction energy 0.36 ± 0.03 eV, Ea = 3.35 ± 0.03 eV  ([1,3] hydrogen shift)
  C[C@@]1(F)CS[C@H](Cl)C(=O)C1   reaction energy -0.29 ± 0.03 eV, Ea = 3.52 ± 0.03 eV
  C/C(=C\F)CSC(Cl)C=O   reaction energy 1.04 ± 0.03 eV, Ea = 3.52 ± 0.03 eV
  C=C(CF)CSC(Cl)C=O   reaction energy 1.20 ± 0.03 eV, Ea = 3.58 ± 0.03 eV
  C=C(C)CF.O=CC(=S)Cl   reaction energy 1.96 ± 0.03 eV, Ea = 3.71 ± 0.09 eV


# C=C[C@@H](S)[C@]([SiH3])(Br)CC
  Br.C=CC(S)/C([SiH3])=C\C   reaction energy 0.83 ± 0.03 eV, Ea = 2.15 ± 0.03 eV  (loss of hydrogen bromide)
  CCC(=S)C([SiH3])(Br)CC   reaction energy -0.31 ± 0.03 eV, Ea = 2.29 ± 0.03 eV
  CC[C@@]([SiH3])(Br)[C@@H]1S[C@H]1C   reaction energy -0.32 ± 0.03 eV, Ea = 2.41 ± 0.03 eV
  C=C.CCC([SiH3])(Br)C=S   reaction energy 1.01 ± 0.03 eV, Ea = 2.42 ± 0.09 eV  (loss of ethylene)
  C/C=C(\[SiH3])Br.C/C=C/S   reaction energy 0.89 ± 0.03 eV, Ea = 2.50 ± 0.03 eV
  Br.C=CC(S)C(=[SiH2])CC   reaction energy 1.74 ± 0.03 eV, Ea = 2.67 ± 0.09 eV  (loss of hydrogen bromide)
  C=CC=S.CCC([SiH3])Br   reaction energy 0.79 ± 0.03 eV, Ea = 3.55 ± 0.03 eV